Isomers, calculated energies in kcal/mol (gas phase, electronic energies; best shapes found; ±0.4 kcal/mol)

| isomer | energy |
|---|---|
| CCC(C)C(C)(C)C=O | 0.0 |
| CCC(C=O)C(C)(C)C | 0.2 |
| CCC1COCC1(C)C | 1.8 |
| C=C(CC)C(C)(C)CO | 10.9 |